Substituent effects on [R]CC(N)=O with ethanol (addition), computed (gas phase, electronic energies; relative to separate molecules; lowest routes found; machine-learned potential, ±0.6 kcal/mol)

R = methyl: CCC(N)=O.CCO → CCOC(N)(O)CC

| R | barrier (kcal/mol) | reaction energy (kcal/mol) |
|---|---|---|
| H | 35.6 | 1.6 |
| carboxy | 37.0 | 3.5 |
| propynyl | 37.2 | 1.8 |
| fluoro | 38.2 | 1.7 |
| trifluoromethyl | 38.5 | 1.6 |
| methyl | 38.7 | 0.7 |
| methylthio | 38.9 | 1.2 |